Computed reactions and their energies (gas phase, no zero-point energy; products apart; closed-shell steps only; machine-learned potential)

C=C(C)[SiH](OC)C(=O)CON
- C=C(C)[SiH](OC)C(=C)O.N=O: energy change 27.1 ± 0.8 kcal/mol
- C=C(C)[SiH](OC)/C(O)=C/ON: energy change 0.2 ± 0.8 kcal/mol
- CO[Si@@H]1C(=O)CONC[C@H]1C: energy change -18.0 ± 0.8 kcal/mol
CC/C(=C/Cl)C(S)Br
- Br.CC/C(C=S)=C/Cl: energy change 12.9 ± 0.6 kcal/mol
- CC[C@@]1(CCl)S[C@@H]1Br: energy change -3.0 ± 0.6 kcal/mol
- CC/C=C(/Cl)C(S)Br: energy change 1.0 ± 0.6 kcal/mol
CS[C@@]12C[C@]1(C)CS2
- C=C(C)CC(=S)SC: energy change -17.5 ± 0.6 kcal/mol
- CSC1=CC1(C)CS: energy change 22.2 ± 0.6 kcal/mol
- C/[S+]=C1\CC1(C)C[S-]: energy change 45.4 ± 2.1 kcal/mol